Isomers, calculated energies in kcal/mol (gas phase, electronic energies; best shapes found; from a machine-learned potential)

CC1(Cl)OCCN=C1N=O  0.0
CC1=C(N(O)Cl)N=CCO1  13.3 ± 2.1
C=C1OCCN=C1N(O)Cl  13.4 ± 2.1
C=C/N=C(\C(C)=O)N(O)Cl  14.8 ± 2.1
C=C1OCCN(Cl)/C1=N\O  17.6 ± 2.1